Calculated relative energies of isomers, kcal/mol (electronic energies, gas phase; best shapes found; from a machine-learned potential)

| isomer | energy |
|---|---|
| CCC(=S)C(C)(N)CC | 0.0 |
| CCC(=S)C(C)(C)CN | 2.9 ± 0.6 |
| C/C=C(\S)C(C)(C)CN | 4.6 ± 0.6 |
| CC[C@]1(S)C[C@@]1(C)CN | 13.5 ± 0.6 |

| isomer | energy |
|---|---|
| C=CN=C=C[SiH2]C | 0.0 |
| C=C=N/C=C\[SiH2]C | 5.0 ± 0.5 |
| C=C=N/C=C/[SiH2]C | 5.1 ± 0.5 |
| C[SiH]1CC#[N+][CH-]C1 | 12.7 ± 0.5 |
| C#C/N=C\C[SiH2]C | 13.4 ± 0.5 |

| isomer | energy |
|---|---|
| N=C[C@H]1C[C@@H](O)OC=N1 | 0.0 |
| C1=N[C@H]2CNO[C@H](C2)O1 | 29.3 ± 0.6 |
| O/C=N\C1C=CONC1 | 42.5 ± 0.7 |
| C=NOC1CC=NCO1 | 45.3 ± 0.6 |
| C=CONC/C=N\C=O | 60.5 ± 0.6 |

| isomer | energy |
|---|---|
| CO[C@H]1[C@H](O)C(=O)N1P | 0.0 |
| CO[C@H]1N(P)[C@@]1(O)C=O | 23.2 ± 0.6 |
| COC(NP)C(O)=C=O | 23.4 ± 0.6 |
| COC1C(O)=C(O)N1P | 33.4 ± 0.6 |
| COC([NH+]=P)/C(O)=C/[O-] | 34.3 ± 2.1 |

| isomer | energy |
|---|---|
| CN(S)C(CN)/[NH+]=C/CS[S-] | 0.0 |
| C/C=[N+](\S[S-])C(CN)N(C)S | 8.2 ± 0.8 |
| C[C@H]1SSN1[C@@H](CN)N(C)S | 12.2 ± 0.8 |

| isomer | energy |
|---|---|
| CCCC(C)C1=CNSS1 | 0.0 |
| CCCC(C)C(C=N)=S=S | 1.6 ± 0.7 |
| CCCC(C)/C([S-])=C/[NH+]=S | 7.6 ± 2.1 |
| CCC[C@H]1C[C@@]12CNSS2 | 15.4 ± 0.7 |